Lowest calculated barriers found (gas phase, electronic energies; reactants and products apart; closed-shell steps only)

Reactant: CC#C/N=C1\SC1P
Product: CC1=C=N/C(=C\P)S1
Barrier: 129 ± 2 kJ/mol
Reaction energy: 26 ± 9 kJ/mol

Reactant: CC#C/N=C1\SC1P
Product: CC#CNC(=S)C=P
Barrier: 143 ± 9 kJ/mol
Reaction energy: -59 ± 2 kJ/mol

Reactant: CC#C/N=C1\SC1P
Product: CC#C/N=[C-]/[S+]=C\P
Barrier: 202 ± 2 kJ/mol
Reaction energy: 169 ± 2 kJ/mol

Reactant: CC#C/N=C1\SC1P
Product: CC#C/N=C(\S)C=P
Barrier: 210 ± 2 kJ/mol
Reaction energy: -48 ± 2 kJ/mol

Reactant: CC#C/N=C1\SC1P
Product: CC#CN=C=C(P)S
Barrier: 218 ± 2 kJ/mol
Reaction energy: 31 ± 2 kJ/mol

Reactant: CC#C/N=C1\SC1P
Product: CC=C=N[C@@]12P[C@@H]1S2
Barrier: 243 ± 2 kJ/mol
Reaction energy: 7 ± 2 kJ/mol

---

Reactant: NBCC=O.NC=C=C=C=S
Product: NBC/C=[O+]\C(C#C[S-])=C\N
Barrier: 67 ± 3 kJ/mol
Reaction energy: 20 ± 3 kJ/mol

Reactant: NBCC=O.NC=C=C=C=S
Product: NBCC(O)C(=C=S)C#CN
Barrier: 130 ± 4 kJ/mol
Reaction energy: -57 ± 3 kJ/mol

Reactant: NBCC=O.NC=C=C=C=S
Product: NC=C=C([C]S)B(N)CC=O
Barrier: 152 ± 3 kJ/mol
Reaction energy: 10 ± 3 kJ/mol

---

Reactant: C[C@@]12C[C@@H]1NCN2
Product: C=C1NCNC1C
Barrier: 245 ± 2 kJ/mol
Reaction energy: -59 ± 2 kJ/mol

Reactant: C[C@@]12C[C@@H]1NCN2
Product: C=N[C@]1(C)C[C@@H]1N
Barrier: 276 ± 2 kJ/mol
Reaction energy: 25 ± 2 kJ/mol

Reactant: C[C@@]12C[C@@H]1NCN2
Product: C=N[C@H]1C[C@@]1(C)N
Barrier: 283 ± 2 kJ/mol
Reaction energy: 20 ± 2 kJ/mol

Reactant: C[C@@]12C[C@@H]1NCN2
Product: C[C@@]12[CH-][C@@H]1NC[NH2+]2
Barrier: 286 ± 2 kJ/mol
Reaction energy: 260 ± 2 kJ/mol

Reactant: C[C@@]12C[C@@H]1NCN2
Product: CC1=NCNC1C
Barrier: 346 ± 2 kJ/mol
Reaction energy: -96 ± 2 kJ/mol

---

Reactant: C[Si](N)(N)P.NC1=CCOS1
Product: C[Si](N)(N)OC/C=C(/N)SP
Barrier: 201 ± 9 kJ/mol
Reaction energy: -241 ± 3 kJ/mol

---

Reactant: C[C@@H]1N=CCO[C@H]1C
Product: C=CC(C)OCC=N
Barrier: 289 ± 2 kJ/mol
Reaction energy: 79 ± 2 kJ/mol

Reactant: C[C@@H]1N=CCO[C@H]1C
Product: C=CC(C)/N=C\CO
Barrier: 302 ± 2 kJ/mol
Reaction energy: 83 ± 2 kJ/mol

Reactant: C[C@@H]1N=CCO[C@H]1C
Product: C[C@@H]1N[C@@H]2CO[C@H]1C2
Barrier: 355 ± 9 kJ/mol
Reaction energy: -4 ± 2 kJ/mol

---

Reactant: C=C(C)[C@@]1(C)C=CO[C@H]1C
Product: C=C1C[C@H]2CO[C@@H](C)[C@@]12C
Barrier: 293 ± 9 kJ/mol
Reaction energy: 16 ± 2 kJ/mol

Reactant: C=C(C)[C@@]1(C)C=CO[C@H]1C
Product: C=CC(C)(CC=O)C(=C)C
Barrier: 299 ± 2 kJ/mol
Reaction energy: 28 ± 2 kJ/mol

Reactant: C=C(C)[C@@]1(C)C=CO[C@H]1C
Product: C=C1C[C@@H]2C[C@@]1(C)[C@H](C)O2
Barrier: 302 ± 9 kJ/mol
Reaction energy: -53 ± 2 kJ/mol

---

Reactant: B/C(=C/C[SiH2]CC)CC=C=C
Product: BC(=C/C[SiH2]CC)/C=C/C=C
Barrier: 275 ± 3 kJ/mol
Reaction energy: -76 ± 3 kJ/mol

Reactant: B/C(=C/C[SiH2]CC)CC=C=C
Product: B/C(=C\C=C=C)CC[SiH2]CC
Barrier: 333 ± 3 kJ/mol
Reaction energy: -9 ± 3 kJ/mol

---

Reactant: ClC1CSCCN1
Product: C1=NCCSC1.Cl
Barrier: 99 ± 2 kJ/mol
Reaction energy: 78 ± 2 kJ/mol

Reactant: ClC1CSCCN1
Product: CSCC/N=C\Cl
Barrier: 473 ± 2 kJ/mol
Reaction energy: 67 ± 2 kJ/mol

---

Reactant: C/N=C(\Cl)C(=O)O
Product: C/[NH+]=C(\Cl)C(=O)[O-]
Barrier: 80 ± 2 kJ/mol
Reaction energy: 73 ± 2 kJ/mol

Reactant: C/N=C(\Cl)C(=O)O
Product: Cl.O=C=O.[C-]#[N+]C
Barrier: 125 ± 2 kJ/mol
Reaction energy: 44 ± 2 kJ/mol

Reactant: C/N=C(\Cl)C(=O)O
Product: C=NC(Cl)=C(O)O
Barrier: 386 ± 2 kJ/mol
Reaction energy: 80 ± 2 kJ/mol

---

Reactant: C=CCCSCCl
Product: C=CC=C.SCCl
Barrier: 295 ± 2 kJ/mol
Reaction energy: 86 ± 2 kJ/mol

Reactant: C=CCCSCCl
Product: C[C@@H]1CCS[C@@H]1Cl
Barrier: 338 ± 2 kJ/mol
Reaction energy: -98 ± 2 kJ/mol

Reactant: C=CCCSCCl
Product: C=CCCCl.C=S
Barrier: 341 ± 2 kJ/mol
Reaction energy: 103 ± 2 kJ/mol

Reactant: C=CCCSCCl
Product: ClC1CCCCS1
Barrier: 374 ± 2 kJ/mol
Reaction energy: -102 ± 2 kJ/mol

---

Reactant: C=C(NCC)OC/C(C)=N\C
Product: C=N[C@@]1(C)CO[C@H](NCC)C1
Barrier: 170 ± 3 kJ/mol
Reaction energy: -52 ± 3 kJ/mol

Reactant: C=C(NCC)OC/C(C)=N\C
Product: C/N=C(/C)COC(C)=N.C=C
Barrier: 229 ± 3 kJ/mol
Reaction energy: 37 ± 3 kJ/mol

Reactant: C=C(NCC)OC/C(C)=N\C
Product: C=C1OCC(C)(NC)N1CC
Barrier: 276 ± 3 kJ/mol
Reaction energy: -58 ± 3 kJ/mol

---

Reactant: C[C@@H](C(=O)C(O)O)[C@H](F)Cl
Product: C[C@@H](C(=O)C=O)[C@H](F)Cl.O
Barrier: 194 ± 3 kJ/mol
Reaction energy: 59 ± 3 kJ/mol

Reactant: C[C@@H](C(=O)C(O)O)[C@H](F)Cl
Product: C/C(=C\Cl)C(=O)C(O)O.F
Barrier: 265 ± 3 kJ/mol
Reaction energy: 45 ± 3 kJ/mol

Reactant: C[C@@H](C(=O)C(O)O)[C@H](F)Cl
Product: C/C(=C(/O)C(O)O)C(F)Cl
Barrier: 305 ± 3 kJ/mol
Reaction energy: 36 ± 3 kJ/mol

Reactant: C[C@@H](C(=O)C(O)O)[C@H](F)Cl
Product: C[C@@H](C(O)=C(O)O)[C@H](F)Cl
Barrier: 341 ± 3 kJ/mol
Reaction energy: 38 ± 3 kJ/mol